Calculated reaction path (gas phase, electronic energies; ±0.6 kcal/mol)

CC#COC(C)SBO → C[C@@H]1O[C][C@H](C)B(O)S1

Start (Å)
C -0.16 -0.55 -3.20
C -0.56 -0.66 -1.80
C -0.90 -0.75 -0.65
O -1.25 -0.85 0.61
C -0.63 0.13 1.47
C -1.25 -0.07 2.83
S 1.17 -0.12 1.54
B 1.70 0.88 0.12
O 2.96 0.78 -0.37
H 0.86 -0.18 -3.28
H -0.81 0.13 -3.74
H -0.20 -1.53 -3.68
H -0.82 1.12 1.06
H -0.85 0.67 3.53
H -1.02 -1.06 3.21
H -2.33 0.05 2.76
H 0.96 1.67 -0.37
H 3.49 0.11 0.05

Saddle point (Å), 26.8 kcal/mol above the start
C 0.21 0.12 -2.77
C 0.07 -0.17 -1.31
C -0.79 -0.97 -0.68
O -1.20 -1.03 0.55
C -0.71 0.05 1.41
C -1.37 -0.11 2.76
S 1.07 -0.10 1.49
B 1.37 0.09 -0.32
O 2.63 -0.06 -0.86
H 1.20 0.51 -2.99
H -0.54 0.83 -3.11
H 0.07 -0.81 -3.33
H -0.98 0.98 0.92
H -1.06 0.70 3.42
H -1.10 -1.06 3.20
H -2.46 -0.07 2.64
H 0.67 1.13 -0.70
H 3.31 -0.27 -0.22

Product (Å), -5.0 kcal/mol from the start
C 0.38 0.07 -2.71
C 0.11 0.14 -1.21
C -0.97 -0.83 -0.81
O -1.30 -0.77 0.46
C -0.68 0.16 1.41
C -1.32 -0.11 2.75
S 1.11 -0.08 1.49
B 1.39 -0.06 -0.30
O 2.60 -0.26 -0.86
H 1.12 0.81 -3.00
H -0.54 0.25 -3.27
H 0.76 -0.91 -2.98
H -0.89 1.17 1.06
H -0.91 0.56 3.50
H -1.14 -1.14 3.05
H -2.40 0.04 2.67
H -0.27 1.13 -0.92
H 3.32 -0.40 -0.23

Bond lengths, start to saddle to product (Å; atoms in order): B8–H17 1.19, 1.31, 2.13; C2–B8 3.34, 1.65, 1.57; C2–H17 3.13, 1.55, 1.10